Calculated relative energies of isomers, kcal/mol (gas phase, no zero-point energy; best shapes found; ±0.8 kcal/mol)

CN(C)/C=C/CN < CN(C)C1CCN1 < CN(C)[C@@H]1C[C@H]1N < [CH2-]/[N+](C)=C\CCN < CN(C)/C=[C-]/C[NH3+]
0.0, 9.0, 10.2, 27.9, 69.6

CN1CC(=O)NC(CC(=O)O)C1 < CN1CC(=O)NC1CCC(=O)O < CN(CC(N)=O)C1CCC(=O)O1 < CN(/C=C/CC(=O)O)CC(N)=O < CN(C/C=C/C(=O)O)CC(N)=O < CN1CC(=N)OC(CC(=O)O)C1 < CN(/C=C/CC(=O)O)CC(=N)O
0.0, 1.9, 4.5, 10.5, 14.8, 19.6, 23.8